Computed reactant, transition state and product (gas phase, no zero-point energy; ±0.6 kcal/mol)

CN[C@@H]1C[C@H](C)CO1 → C/N=C/CC(C)CO

21
reactant, positions in Å
C -2.520 1.726 0.749
N -1.433 0.845 1.156
C -1.032 -0.079 0.142
C 0.116 -0.972 0.611
C 1.040 -1.073 -0.597
C 2.485 -1.391 -0.263
C 0.824 0.300 -1.209
O -0.566 0.551 -1.073
H -2.292 2.313 -0.145
H -2.759 2.401 1.567
H -3.404 1.122 0.544
H -0.634 1.386 1.458
H -1.916 -0.651 -0.144
H 0.640 -0.478 1.434
H -0.240 -1.932 0.977
H 0.644 -1.818 -1.291
H 2.887 -0.653 0.433
H 2.572 -2.372 0.204
H 3.110 -1.390 -1.155
H 1.078 0.364 -2.265
H 1.413 1.050 -0.664

21
transition state, 54.5 kcal/mol above the reactant
C -2.842 1.379 0.793
N -1.495 0.857 1.016
C -1.144 -0.193 0.280
C 0.121 -0.937 0.580
C 1.101 -0.848 -0.584
C 2.459 -1.448 -0.267
C 1.160 0.649 -0.908
O -0.161 1.115 -0.875
H -3.175 1.242 -0.240
H -2.851 2.442 1.018
H -3.551 0.890 1.460
H -0.653 1.438 0.321
H -1.879 -0.686 -0.358
H 0.567 -0.499 1.475
H -0.136 -1.977 0.801
H 0.667 -1.354 -1.451
H 2.889 -0.973 0.616
H 2.389 -2.518 -0.074
H 3.150 -1.301 -1.096
H 1.620 0.819 -1.886
H 1.778 1.152 -0.153

21
product, 6.7 kcal/mol relative to the reactant
C -3.094 0.944 0.704
N -1.696 0.636 0.934
C -1.263 -0.477 0.507
C 0.173 -0.880 0.654
C 1.047 -0.535 -0.564
C 2.323 -1.366 -0.536
C 1.423 0.945 -0.591
O 0.340 1.831 -0.774
H -3.636 0.125 0.221
H -3.160 1.832 0.076
H -3.569 1.179 1.655
H -0.258 1.730 -0.023
H -1.930 -1.178 -0.010
H 0.587 -0.392 1.539
H 0.209 -1.958 0.821
H 0.492 -0.759 -1.480
H 2.886 -1.172 0.379
H 2.100 -2.431 -0.569
H 2.968 -1.128 -1.382
H 2.101 1.124 -1.426
H 1.970 1.180 0.332

Bond lengths, start to saddle to product (Å; atoms in order): N2–H12 1.01, 1.24, 2.05; C3–O8 1.45, 2.00, 3.09; O8–H12 2.67, 1.33, 0.96